Easiest reactions found, calculated (electronic energies, gas phase; products apart; machine-learned potential, ±2 kJ/mol)

# O[C@]1(Br)S[C@@]1(F)CBr

| product | barrier (kJ/mol) | reaction energy (kJ/mol) | kind |
|---|---|---|---|
| O=C(Br)C(F)(S)CBr | 109 | -61 |  |
| OC(=S)C(F)(Br)CBr | 136 | -55 |  |
| Br.O=C1SC1(F)CBr | 142 | 40 | loss of hydrogen bromide |
| OC(Br)(Br)C1(F)CS1 | 181 | 0 |  |
| O/C(SBr)=C(\F)CBr | 200 | -14 |  |
| OC(Br)(CBr)C(F)=S | 205 | -44 |  |

# ClC1=CCCON1

| product | barrier (kJ/mol) | reaction energy (kJ/mol) | kind |
|---|---|---|---|
| C=CC(=N)Cl.C=O | 104 | -51 | retro-[4+2] cycloaddition |
| ClC1=NOCC=C1.[H][H] | 294 | 112 | loss of hydrogen |
| ClNC1=CCCO1 | 309 | -34 |  |

# CC(C[SiH3])CC#CCO

| product | barrier (kJ/mol) | reaction energy (kJ/mol) | kind |
|---|---|---|---|
| CC1C[SiH2]/C(=C\CO)C1 | 211 | -146 |  |
| CC1CC=C(CO)[SiH2]C1 | 221 | -165 |  |
| C/C=C/[SiH3].C=C=CCO | 237 | 97 |  |
| CC1CC(=C([SiH3])CO)C1 | 301 | -40 |  |
| C=C=C=CC(C)C[SiH3].O | 317 | 76 | loss of water |
| CC(C[SiH3])C/C=C1\CO1 | 329 | 31 |  |
| C#CCC(C)C[SiH3].C=O | 373 | 83 | loss of formaldehyde |

# OC1=C(C(=S)CF)C1

| product | barrier (kJ/mol) | reaction energy (kJ/mol) | kind |
|---|---|---|---|
| F.O=C1C/C1=C1/CS1 | 124 | 56 | loss of hydrogen fluoride |
| O=C1C/C1=C(\S)CF | 180 | -17 | [1,5] hydrogen shift |
| OC1=CC/1=C(\S)CF | 187 | 30 | [1,5] hydrogen shift |
| CC(=C=O)C(=S)CF | 250 | -177 |  |
| OC1=C(/C(S)=C\F)C1 | 255 | 37 | [1,3] hydrogen shift |